Isomers, calculated energies in kcal/mol (gas phase, no zero-point energy; best shapes found; ±0.5 kcal/mol)

| isomer | energy |
|---|---|
| C=C(C)C(CC)C(=O)O | 0.0 |
| CCC1=C(C)COC1O | 15.9 |
| CC/C(C=O)=C(\C)CO | 23.6 |
| CC[C@@]12O[C@@H]1OC[C@H]2C | 29.0 |

| isomer | energy |
|---|---|
| CC(C)=C(S)C(N)F | 0.0 |
| CC(C)/C(S)=C(/N)F | 1.0 |
| CC(C)C(=S)C(N)F | 1.2 |
| CC(C)[C@@]1(S)N[C@H]1F | 17.0 |

| isomer | energy |
|---|---|
| C[Si@@H](O)CO[C@@H](F)/N=C/O | 0.0 |
| C[SiH](O)CO/C(F)=N/CO | 8.1 |
| C[Si@@H]1CO[C@@H](F)N(CO)O1 | 45.9 |

| isomer | energy |
|---|---|
| CS(=O)CC(=O)O | 0.0 |
| CSCC(=O)OO | 48.9 |
| OOC1(O)CSC1 | 68.7 |
| CS/C=C(\O)OO | 72.1 |

| isomer | energy |
|---|---|
| CC[C@@]1(F)S[Si@@H]1N | 0.0 |
| CC[SiH](N)C(F)=S | 7.9 |
| CC/[Si](N)=C(/F)S | 36.8 |

| isomer | energy |
|---|---|
| CC1=CC=C=CC(C=O)C1 | 0.0 |
| C=C1C[C@@H]2C=C=C[C@H]1[C@@H]2O | 15.8 |
| O[C@@H]1[C@@H]2C[C@H]3C[C@@H]2C2=C[C@@]231 | 40.8 |